Calculated reaction energies (gas phase, no zero-point energy; relative to the pair in contact; products in contact; closed-shell steps only)

CS(=O)(=O)OCC1CC1.[N-]=[N+]=[N-]

| product | reaction energy (kJ/mol) |
|---|---|
| CS(=O)(=O)[O-].[N-]=[N+]=NCC1CC1 | -75 ± 4 |
| CN=[N+]=[N-].O=S([O-])OCC1CC1 | 28 ± 4 |
| CS1([O-])(OCC2CC2)=NN=NO1 | 253 ± 4 |

---

COS(C)(=O)=O.[N-]=[N+]=[N-]

| product | reaction energy (kJ/mol) |
|---|---|
| CN=[N+]=[N-].CS(=O)(=O)[O-] | -102 ± 3 |
| CN=[N+]=[N-].COS(=O)[O-] | 0 ± 3 |
| COS1(C)([O-])=NN=NO1 | 244 ± 3 |

---

CS(=O)(=O)OCC1CC1.[Br-]

| product | reaction energy (kJ/mol) |
|---|---|
| BrCC1CC1.CS(=O)(=O)[O-] | -23 ± 3 |
| C=CCCBr.CS(=O)(=O)[O-] | -24 ± 3 |
| CBr.O=S([O-])OCC1CC1 | 73 ± 3 |
| [CH2-]CC(Br)COS(C)(=O)=O | 290 ± 3 |

---

COS(C)(=O)=O.O=[N+]=O

| product | reaction energy (kJ/mol) |
|---|---|
| C=[O+]S(C)(=O)=O.O=[NH+][O-] | -15 ± 3 |
| CO[N+](=O)OS(C)(=O)=O | 76 ± 3 |
| O=[N+]([O-])O.[CH2+]S(=O)OC | 198 ± 3 |

---

CC(=O)[O-].COS(C)(=O)=O

| product | reaction energy (kJ/mol) |
|---|---|
| COC(C)=O.CS(=O)(=O)[O-] | -95 ± 3 |
| COC(C)=O.COS(=O)[O-] | 3 ± 3 |
| C=O.CC(=O)O.CS(=O)[O-] | 26 ± 3 |
| C=S(=O)([O-])OC.CC(=O)O | 70 ± 3 |

---

CS(=O)(=O)OCCC(=O)O.O=[N+]=O

| product | reaction energy (kJ/mol) |
|---|---|
| O=[N+]([O-])O.[CH2+]S(=O)OCCC(=O)O | 215 ± 4 |
| C=S(=O)(O)OCCC(=O)O.O=[N+]=O | 138 ± 9 |
| CS1(=[OH+])(O[N+](=O)[O-])OC1CC(=O)O | 304 ± 4 |

---

CS(=O)(=O)OC[N+](=O)[O-].C[S-]

| product | reaction energy (kJ/mol) |
|---|---|
| CS.CS(=O)(=O)OC=[N+]([O-])[O-] | 0 ± 3 |
| C=S(=O)([O-])OC[N+](=O)[O-].CS | 56 ± 3 |
| CSCOS(C)(=O)=O.O=N[O-] | -48 ± 3 |
| CS[N+](=O)[O-].[CH2-]OS(C)(=O)=O | 191 ± 3 |

---

CCCOS(C)(=O)=O.O=N[O-]

| product | reaction energy (kJ/mol) |
|---|---|
| CCCOS(=O)[O-].CON=O | 8 ± 3 |

---

C=[N+]([O-])[O-].O=C1C=CC(=O)N1

| product | reaction energy (kJ/mol) |
|---|---|
| O=C1NC([O-])=CC1C[N+](=O)[O-] | -54 ± 3 |
| C=[N+]([O-])OC1C=C([O-])NC1=O | 56 ± 3 |

---

CS(=O)(=O)OCCC(=O)O.[Cl-]

| product | reaction energy (kJ/mol) |
|---|---|
| CCl.O=C(O)CCOS(=O)[O-] | 40 ± 3 |
| C=C.CS(=O)(=O)[O-].O=C(O)Cl | 53 ± 3 |
| CS(=O)OCCC(=O)O.[O-]Cl | 303 ± 3 |

---

C=[O+]C.CS(=O)(=O)OCB(O)O

| product | reaction energy (kJ/mol) |
|---|---|
| C=O.C[O+](CB(O)O)S(C)(=O)=O | 85 ± 4 |

---

CCCOS(C)(=O)=O.C[O-]

| product | reaction energy (kJ/mol) |
|---|---|
| CCCOC.CS(=O)(=O)[O-] | -236 ± 3 |
| C=CC.CO.CS(=O)(=O)[O-] | -216 ± 3 |
| CCCOS(=O)[O-].COC | -142 ± 3 |